Lowest calculated barriers found (electronic energies, gas phase; reactants and products apart; closed-shell steps only; from a machine-learned potential, ±0.6 kcal/mol)

product, barrier, reaction energy (kcal/mol)

**O=S(=O)(Cl)CC(F)F**
Cl.O=S(=O)=CC(F)F	57.6	35.0
O=S(O)(Cl)=CC(F)F	64.7	42.8
F.O=S(=O)(Cl)/C=C/F	65.2	20.5
C=C(F)F.O=S(O)Cl	71.3	21.3
C=CF.O=S(=O)(F)Cl	86.7	24.4
O=S(=O)(Cl)C(F)CF	86.7	12.6
C=S(=O)(Cl)OC(F)F	98.4	47.8

**C=CC1(F)CN1.F/C(Cl)=C\S**
C[C@@H]([C@](F)(Cl)C=S)[C@@]1(F)CN1	24.4	-28.6
F[C@]1(CC[C@](F)(Cl)C=S)CN1	25.6	-30.0
F[C@]1(Cl)[C@H](S)C[C@H]1[C@]1(F)CN1	70.1	-28.6